Loss of nitrogen: 4 computed examples (gas phase, no zero-point energy; products apart; closed-shell steps only; machine-learned potential)

reaction energy, barrier in kcal/mol
CCc1c[nH]nn1 | CCC#CN.N#N | 0.3 ± 0.5 | 91.7 ± 0.5
CN(O)C#CN=N | C#CN(C)O.N#N | -57.2 ± 0.5 | 59.7 ± 0.5
CC1(C)CN=NC1C#CF | CC1(C)CC1C#CF.N#N | -31.6 ± 0.7 | 38.6 ± 2.1
CCC(/C=C/S)N=N | CC/C=C/CS.N#N | -52.5 ± 0.6 | 13.9 ± 0.6